Calculated reactions and barriers (gas phase, electronic energies; products apart; ±3 kJ/mol)

CO[C@H]1C[C@:1]2([OH:2])COC[N:3]12 → COC1C[C:1](=[O:2])COC[NH:3]1 (rearrangement): broken C1–N3, O2–H4; formed N3–H4; barrier 196 kJ/mol   ΔE -38 kJ/mol

CO[C@@H:1]1[CH2:2][C@@:3]2(O)COC[N:4]12 → CO/[CH:1]=[N:4]/COC[C:3](O)=[CH2:2] (rearrangement): broken C1–C2, C3–N4; barrier 267 kJ/mol   ΔE 31 kJ/mol

CO[C@@H]1N2COC[C@@:2]2([OH:3])[CH2:1]1 → COC(N1COC[C:2]1=[O:3])[CH3:1] (rearrangement): broken C1–C2, O3–H4; formed C1–H4; barrier 332 kJ/mol   ΔE -96 kJ/mol

CO[C@@H]1C[C@:1]2([OH:2])N1CO[CH2:3]2 → COC1C[C:1](=[O:2])N1CO[CH3:3] (rearrangement): broken C1–C3, O2–H4; formed C3–H4; barrier 335 kJ/mol   ΔE -23 kJ/mol

CO[C@H]1N2COC[C@:2]2([OH:3])[CH2:1]1 → COC1N2COC[C:2]2=[CH:1]1.[OH2:3] (loss of water): broken C1–H4, C2–O3; formed O3–H4; barrier 343 kJ/mol   ΔE 177 kJ/mol